Calculated reactions, lowest barriers found (gas phase, no zero-point energy; reactants and products apart; closed-shell steps only; from a machine-learned potential)

C=C(C)[SiH3]

| product | barrier (kcal/mol) | reaction energy (kcal/mol) | kind |
|---|---|---|---|
| CC(C)=[SiH2] | 74 ± 1 | +19 ± 1 | [1,3] hydrogen shift |
| C/C=C/[SiH3] | 80 ± 1 | -1 ± 1 |  |
| CC1=C[SiH2]1.[H][H] | 95 ± 1 | +46 ± 1 | loss of hydrogen |
| C=C1C[SiH2]1.[H][H] | 101 ± 1 | +53 ± 1 | loss of hydrogen |

C=CC(C)(CCO)C(=N)CC

| product | barrier (kcal/mol) | reaction energy (kcal/mol) | kind |
|---|---|---|---|
| C=C[C@]1(C)CCO[C@]1(N)CC | 44 ± 1 | -10 ± 1 |  |
| C/C=C(\C)CCO.CCC#N | 46 ± 1 | +1 ± 1 |  |
| C#C.CC/C(N)=C(/C)CCO | 73 ± 1 | +39 ± 1 | loss of acetylene |
| C=CC(=C)CCO.CCC=N | 89 ± 2 | +21 ± 1 |  |
| CCC1=NCCC1(C)CCO | 90 ± 1 | -17 ± 1 |  |
| C=CC(C)(C)C(=N)CC.C=O | 93 ± 1 | +18 ± 1 | loss of formaldehyde |
| C=CC(C)CCO.CCC#N | 95 ± 1 | +4 ± 1 |  |

O/C=C\C=C\[SiH3]

| product | barrier (kcal/mol) | reaction energy (kcal/mol) | kind |
|---|---|---|---|
| O=C/C=C\C[SiH3] | 26 ± 1 | -6 ± 1 | [1,5] hydrogen shift |
| O[C@H]1C=C[C@H]1[SiH3] | 55 ± 1 | +15 ± 1 | ring closure (ring of 4) |
| O=C/C=C/C[SiH3] | 61 ± 1 | -8 ± 1 | [1,5] hydrogen shift |
| OC/C=C\C=[SiH2] | 68 ± 1 | +24 ± 1 | [1,5] hydrogen shift |

C=C(C)CC(C)=O.NO

| product | barrier (kcal/mol) | reaction energy (kcal/mol) | kind |
|---|---|---|---|
| C=C(C)CC(C)(O)NO | 28 ± 1 | -14 ± 1 | addition |